Isomers, calculated energies in kJ/mol (electronic energies, gas phase; best shapes found; machine-learned potential, ±1.8 kJ/mol)

CC(=O)C1CCO1  0
O=CCC1CCO1  20
C1C[C@H]([C@@H]2CO2)O1  114

---

CN=C=NC#N  0
CN(C#N)C#N  8
N#CN1CC1=N  109
CC1=NN1C#N  177